[R]CC(=O)F with hydroxylamine (addition): calculated barriers against R (gas phase, electronic energies; relative to separate molecules; lowest routes found; ±0.6 kcal/mol)

R = difluoromethyl: NO.O=C(F)CC(F)F → ONC(O)(F)CC(F)F

barrier, reaction energy (kcal/mol)
R = chloro, 27, -10
R = trifluoromethyl, 28, -11
R = methoxy, 29, -8
R = mercapto, 29, -12
R = methyl, 31, -8
R = vinyl, 31, -10
R = allyl, 31, -9
R = chloromethyl, 33, -9
R = difluoromethyl, 33, -12
R = H, 34, -9
R = dimethylamino, 35, -9
R = 2-hydroxyethyl, 37, -7